Easiest reactions found, calculated (electronic energies, gas phase; reactants and products apart; closed-shell steps only; from a machine-learned potential)

Start: C=N/C(C)=C/S.NOC1(S)CO1

| product | reaction energy (eV) | barrier (eV) | kind |
|---|---|---|---|
| C/C(CS)=N/C[C@H]1O[C@]1(S)ON | -1.07 ± 0.04 | 2.11 ± 0.04 | addition |
| C=N[C@](C)(CS)NO[C@@]1(S)CO1 | -0.79 ± 0.04 | 2.22 ± 0.04 | addition |


Start: CC1(C)[C@@H](O)C[C@H]1S

| product | reaction energy (eV) | barrier (eV) | kind |
|---|---|---|---|
| CC(C)C(O)CC=S | -0.04 ± 0.02 | 2.78 ± 0.02 |  |
| CC(O)C(C)(C)C=S | -0.08 ± 0.02 | 2.96 ± 0.02 |  |
| CC1(C)C=CC1O.S | 1.17 ± 0.02 | 3.33 ± 0.03 | loss of hydrogen sulfide |
| CC(S)C(C)(C)C=O | -0.44 ± 0.02 | 3.34 ± 0.03 |  |
| C=C(O)C(C)(C)CS | -0.12 ± 0.02 | 3.53 ± 0.09 |  |


Start: CC(C)=C(O)[BH2-]C12CN1OC2=[SH+]

| product | reaction energy (eV) | barrier (eV) | kind |
|---|---|---|---|
| CC1(C)[C@H](O)B[C@]2(C(=O)S)CN12 | -3.93 ± 0.04 | 0.37 ± 0.04 |  |
| CC(C)=C(O)[BH2-][N+]1=C(C(=O)S)C1 | -2.60 ± 0.04 | 0.54 ± 0.09 |  |


Start: C=C1NC1CBr.C=CN(S)C=C

| product | reaction energy (eV) | barrier (eV) | kind |
|---|---|---|---|
| C=CN(S)[C@H](C)CC1=N[C@H]1CBr | -1.32 ± 0.04 | 1.23 ± 0.04 | addition |
| C=CN(S)CCCC1=C(CBr)N1 | 0.15 ± 0.04 | 1.85 ± 0.04 | addition |